Loss of methanethiol, calculated barrier and reaction energy (gas phase, electronic energies; products apart; closed-shell steps only)

(barrier, reaction energy; kcal/mol)
CSC1(CO)CCS[SiH2]1>>CS.O/C=C1\CCS[SiH2]1  72.0 ± 2.1  19.5 ± 0.6
CSSCc1ccc(Cl)cc1>>CS.S=Cc1ccc(Cl)cc1  65.9 ± 0.8  24.2 ± 0.8
CSSCN>>C1NS1.CS  80.9 ± 0.4  43.9 ± 0.4
CSSCC=O>>CS.O=CC=S  56.3 ± 0.4  29.9 ± 0.4
CSSCC(C)=O>>CC(=O)C=S.CS  57.6 ± 0.5  30.0 ± 0.5
CSSCC(C)C>>CC(C)C=S.CS  71.6 ± 0.5  28.1 ± 0.5
CSSC[N+](=O)[O-]>>CS.O=[N+]([O-])C=S  61.8 ± 0.5  33.9 ± 0.5
CSSCc1ccc(F)cc1>>CS.Fc1ccc(C=S)cc1  68.8 ± 0.8  25.4 ± 0.8
CSSCN(C)C>>CN(C)C=S.CS  71.9 ± 2.1  9.0 ± 0.5
CSSCNC(C)=O>>CC(=O)NC=S.CS  67.2 ± 2.1  17.6 ± 0.6
CSSCB(O)O>>CS.OB(O)C=S  62.7 ± 0.5  32.7 ± 0.5